Computed reactions and barriers (gas phase, electronic energies; relative to separate molecules; from a machine-learned potential, ±4 kJ/mol)

C1=C[CH:3]2N=[C:4]2C1.CN1C=C([C:1](Br)=[O:2])O1 → CN1C=C([C@:1]2(Br)[O:2][C@@:4]23CC=C[CH:3]=N3)O1 (two become one): broken C3-C4; formed C1-C4, O2-C4; energy change -172 kJ/mol, barrier 108 kJ/mol